Reactions found by calculation (gas phase, electronic energies; closed-shell steps only; from a machine-learned potential, ±0.3 kcal/mol)

reactant: O=C1C[CH2:3][C:2](=O)[O:1]1
product: O=C(C[CH:3]=[C:2]=O)[OH:1]
bonds: broken O1-C2, C3-H4; formed O1-H4
barrier: 67.9 kcal/mol
reaction energy: 24.0 kcal/mol

reactant: O=C1C[CH2:2]C(=[O:1])O1
product: O=C1C[CH:2]=C([OH:1])O1
bonds: broken C2-H3; formed O1-H3
barrier: 80.5 kcal/mol
reaction energy: 21.4 kcal/mol